Isomers by computed energy, kcal/mol (electronic energies, gas phase; best shapes found; ±0.6 kcal/mol)

CN1C[C@]1(O)[C@H](F)NN < C/C(C(F)NN)=[N+](\C)[O-] < C=C(C(F)NN)N(C)O
0.0, 14.7, 19.9

CO[C@H]1C[Si@H](F)C=C1N < COCC[SiH](F)CC#N < CO[C@H]1C[Si@H](F)CC1=N < C=[Si](F)CC(C=N)OC < COC(C)C(=N)/C=[SiH]\F < C[OH+][CH-]C[SiH](F)CC#N
0.0, 3.7, 5.7, 48.2, 49.0, 79.5

O=NOc1cc(=O)cco1 < O=c1ccoc([N+](=O)[O-])c1 < O=C=CC(=O)/C=C\ON=O
0.0, 7.7, 13.9

C[C@@H]1C(=O)ON[C@H]1CCS < C[C@@H]1C(=O)SCC[C@@H]1NO < CCC1CCSC(=O)ON1 < C[C@H]1[C@@H]2CCS[C@@]1(O)ON2
0.0, 3.7, 4.0, 6.0